Isomers, calculated energies in eV (electronic energies, gas phase; best shapes found; machine-learned potential)

CC(=O)/C=C\O < C/C(O)=C/C=O < C=COC(C)=O < CC(=O)CC=O < CC(=O)/C=C/O < C=C(C)OC=O < C/C(O)=C\C=O < C=C(O)CC=O < C=C1CC(O)O1
0.00, 0.01 ± 0.01, 0.18 ± 0.01, 0.25 ± 0.01, 0.36 ± 0.01, 0.37 ± 0.01, 0.40 ± 0.01, 0.69 ± 0.01, 1.21 ± 0.01

COCC1=COCS1 < COCC(=S)C1CO1 < C=[S+]/C(=C\[O-])COC < COCC1=[S+][CH-]OC1
0.00, 0.87 ± 0.03, 1.02 ± 0.03, 1.70 ± 0.02

CC1(C)CCCCC1=O < CC(C)=CCCCC=O < C=CCCC(C)(C)C=O < C=CCC(C)(C)C(=C)O < C=CCCC(O)=C(C)C
0.00, 1.04 ± 0.02, 1.19 ± 0.02, 1.38 ± 0.02, 1.43 ± 0.02

NC(=O)CCC=O < NC(=O)C/C=C\O < NC1(O)CC=CO1 < N=C(O)C/C=C\O < N/C(O)=C\C=C/O < N[C@@]1(O)C[C@@H]1C=O
0.00, 0.23 ± 0.02, 0.80 ± 0.02, 0.86 ± 0.02, 1.24 ± 0.02, 1.39 ± 0.02